Calculated reactions, lowest barriers found (gas phase, no zero-point energy; reactants and products apart; closed-shell steps only; from a machine-learned potential)

Reactant: OC1(CCF)CCC1=S
Product: C=C(S)CC(=O)CCF
Barrier: 45.2 ± 0.6 kcal/mol
Reaction energy: -10.8 ± 0.6 kcal/mol

Reactant: OC1(CCF)CCC1=S
Product: C=CC1(O)CCC1=S.F
Barrier: 63.1 ± 0.6 kcal/mol
Reaction energy: 14.1 ± 0.6 kcal/mol

Reactant: OC1(CCF)CCC1=S
Product: FC/C=C1/CCC1=S.O
Barrier: 73.7 ± 0.6 kcal/mol
Reaction energy: 14.9 ± 0.6 kcal/mol

Reactant: OC1(CCF)CCC1=S
Product: CCC(=S)C(=O)CCF
Barrier: 76.9 ± 0.6 kcal/mol
Reaction energy: -12.7 ± 0.6 kcal/mol

Reactant: OC1(CCF)CCC1=S
Product: CCF.O=C1CCC1=S
Barrier: 94.5 ± 0.6 kcal/mol
Reaction energy: 15.4 ± 0.6 kcal/mol

---

Reactant: CCN1NN1N.N#C[BH-]=C=[NH2+]
Product: CC[N+]1(N)N(N)[B-]1([C]N)C#N
Barrier: 43.4 ± 2.1 kcal/mol
Reaction energy: -53.7 ± 0.8 kcal/mol

---

Reactant: C=N/C=C(/C)SOC
Product: COC/N=C\C(C)=S
Barrier: 36.9 ± 0.6 kcal/mol
Reaction energy: -7.4 ± 0.6 kcal/mol

Reactant: C=N/C=C(/C)SOC
Product: C=NCC(C)=S.C=O
Barrier: 46.3 ± 0.6 kcal/mol
Reaction energy: 3.9 ± 0.6 kcal/mol

Reactant: C=N/C=C(/C)SOC
Product: C=C(/C=N/C)SOC
Barrier: 86.7 ± 0.6 kcal/mol
Reaction energy: -1.7 ± 0.6 kcal/mol